Calculated reaction energies (gas phase, electronic energies; relative to separate molecules; products apart, ions in contact; closed-shell steps only; machine-learned potential)

C1=CC(=[CH2:1])/C(=N\[CH3:2])CN=1>>C1=CC([CH3:1])=C(N=[CH2:2])CN=1
broken C2–H3; formed C1–H3
ΔE 1.4 ± 0.6 kcal/mol

---

CCC[PH:1]C(N)=[NH:2]>>CCC[P:1]=C(N)[NH2:2]
broken P1–H3; formed N2–H3
ΔE 2.5 ± 0.5 kcal/mol

CCC[PH:1]C(=N)[NH2:2]>>CCC/[P:1]=C(\[NH-])[NH3+:2]
broken P1–H3; formed N2–H3
ΔE 34.7 ± 0.5 kcal/mol

CCC[PH:1][C:2](=N)[NH2:3]>>CCC[PH2:1].N=[C:2]=[NH:3]
broken P1–C2, N3–H4; formed P1–H4
ΔE 22.3 ± 0.5 kcal/mol

---

C[C@H]1[C@H](O)C[NH:1][C:2]1(C)[CH3:3]>>C[C@H]1[C@H](O)C[N:1]=[C:2]1C.[CH4:3]
broken N1–H4, C2–C3; formed C3–H4
ΔE 8.2 ± 0.6 kcal/mol

C[C@@H]1C(C)(C)N[CH2:3][C@H:1]1[OH:2]>>CC(C(C)(C)N[CH3:3])[CH:1]=[O:2]
broken C1–C3, O2–H4; formed C3–H4
ΔE 9.5 ± 0.6 kcal/mol

---

O=[C:1]=C(F)/N=N\C1=[CH:2]C1>>O=[C:1]1C(F)=NN=C2C[CH:2]21
formed C1–C2
ΔE -48.8 ± 0.6 kcal/mol

O=[C:1]=C(F)/N=N\[C:2]1=C[CH2:3]1>>O=[C:1]1C(F)=NN=[C:2]=C[CH2:3]1
broken C2–C3; formed C1–C3
ΔE -52.7 ± 0.6 kcal/mol

O=[C:1]=C(F)/N=N\C1=C[CH2:2]1>>O=[CH:1]/C(F)=N\N=C1C=[CH:2]1
broken C2–H3; formed C1–H3
ΔE -32.1 ± 0.7 kcal/mol

O=[C:1]=[C:2](F)/N=N\C1=[CH:3]C1>>F[C:2]1=NN=C2C[CH:3]21.[O+]#[C-:1]
broken C1–C2; formed C2–C3
ΔE -39.9 ± 0.6 kcal/mol

---

CC[C@@H](Cl)[C@@:1](C)([NH2:2])[OH:3]>>CCC(Cl)[C:1](C)=[O:3].[NH3:2]
broken C1–N2, O3–H4; formed N2–H4
ΔE 10.4 ± 0.6 kcal/mol

CC[C@@H](Cl)[C@@:1](C)([NH2:2])[OH:3]>>CCC(Cl)[C:1](C)=[NH:2].[OH2:3]
broken C1–O3, N2–H4; formed O3–H4
ΔE 14.0 ± 0.6 kcal/mol

CC[C@@H:1](Cl)[C@@:2](C)(N)[OH:3]>>CC[CH2:1]Cl.C[C:2](N)=[O:3]
broken C1–C2, O3–H4; formed C1–H4
ΔE 0.7 ± 0.6 kcal/mol

---

C[O:1][O:2]N(CN)/C(O)=C/N>>C[O-:1].N/C=C(\O)[N+](CN)=[O:2]
broken O1–O2
ΔE -2.1 ± 2.1 kcal/mol

CO[O:1][N:2](CN)/C(O)=C/N>>CO[O-:1].NC/[N:2]=C(\O)C=[NH2+]
broken O1–N2
ΔE 18.3 ± 2.1 kcal/mol

COO[N:1](/C(O)=[CH:4]/N)[CH2:2][NH2:3]>>COO/[N:1]=C(/O)[CH2:4]N.[CH2:2]=[NH:3]
broken N1–C2, N3–H5; formed C4–H5
ΔE 12.8 ± 0.7 kcal/mol

---

CN(C)C1=C[NH:1][CH2:2]1>>CN(C)C(C=[NH:1])=[CH2:2]
broken N1–C2
ΔE -20.8 ± 0.5 kcal/mol

CN(C)C1=C[NH:1][CH2:2]1>>CN(C)C1=C[N:1]=[CH:2]1.[H:3][H:4]
broken N1–H3, C2–H4; formed H3–H4
ΔE 58.2 ± 0.5 kcal/mol

---

CC(C)(F)[CH:1]=[S:2].S[C:4]#C[OH:3]>>CC(C)(F)[CH2:1][S:2][C:4](S)=C=[O:3]
broken O3–H5; formed C1–H5, S2–C4
ΔE -56.0 ± 0.7 kcal/mol

CC(C)(F)[CH:1]=[S:2].O[C:3]#C[SH:4]>>CC(C)(F)[CH:1]([SH:2])[C:3](O)=C=[S:4]
broken S4–H5; formed C1–C3, S2–H5
ΔE -41.8 ± 0.7 kcal/mol

CC(C)(F)[CH:1]=[S:2].O[C:3]#C[SH:4]>>CC(C)(F)[CH2:1][S:2][C:3](O)=C=[S:4]
broken S4–H5; formed C1–H5, S2–C3
ΔE -43.8 ± 0.7 kcal/mol